Partners for C=C=CCN: lowest computed barriers found (gas phase, electronic energies; reactants and products apart; closed-shell steps only)

| partner | products | barrier (kcal/mol) | reaction energy (kcal/mol) |
|---|---|---|---|
| phosphaethene | C=C(/C=C/N)PC | 12.7 ± 0.5 | -49.2 ± 0.5 |
| silane | C=C=CCN[SiH3].[H][H] | 42.4 ± 0.4 | -5.9 ± 0.4 |
| formaldehyde oxide | C=C=CCNCOO | -4.5 ± 0.6 | -50.9 ± 0.6 |
| ammonia | [CH2-]/C([NH3+])=C\CN | 34.4 ± 0.4 | 30.2 ± 0.4 |
| methanethiol | C=C/C=C/N.CS | 36.0 ± 2.1 | -19.9 ± 0.5 |
| dimethylborane | CB(C)C/C=C/CN | 5.1 ± 0.6 | -44.6 ± 0.6 |
| ethanol | CCO/C(C)=C/CN | 48.7 ± 0.6 | -33.5 ± 0.6 |
| acetic acid | C=C(CCN)OC(C)=O | 34.6 ± 0.6 | -26.2 ± 0.6 |
| trimethylamine | C=C(C)C(CN)N(C)C | 72.3 ± 0.7 | -35.5 ± 0.6 |
| methylamine | C=[C-]C(CN)[NH2+]C | 41.5 ± 0.5 | 30.2 ± 0.5 |
| phenol | C=C[C@H](CN)[C@H]1C=CC=CC1=O | 37.2 ± 0.9 | -14.8 ± 0.9 |
| hydrogen fluoride | C/C(F)=C/CN | 42.9 ± 0.4 | -28.0 ± 0.4 |